Calculated start, saddle point and product (gas phase, no zero-point energy; from a machine-learned potential, ±0.8 kcal/mol)

C=CC(C)SC#CCCSC → C/C=C/CC(=C=S)CCSC ([3,3] sigmatropic shift)

Start (Å)
C -2.27 1.94 -0.06
C -2.35 1.58 1.22
C -1.21 1.68 2.17
C -1.59 2.39 3.47
S -0.64 0.00 2.66
C -0.18 -0.61 1.17
C 0.14 -1.07 0.09
C 0.55 -1.58 -1.21
C 1.70 -0.77 -1.80
S 2.19 -1.30 -3.46
C 2.97 -2.87 -3.06
H -1.35 2.32 -0.48
H -3.12 1.85 -0.72
H -3.28 1.18 1.63
H -0.37 2.17 1.69
H -1.90 3.41 3.24
H -2.41 1.88 3.96
H -0.74 2.43 4.15
H -0.30 -1.56 -1.90
H 0.84 -2.62 -1.11
H 1.41 0.27 -1.90
H 2.57 -0.80 -1.14
H 3.38 -3.26 -3.99
H 2.26 -3.59 -2.66
H 3.79 -2.72 -2.35

Saddle point (Å), 21.3 kcal/mol above the start
C -1.43 0.93 -0.06
C -1.89 1.29 1.20
C -0.99 1.73 2.18
C -1.47 2.27 3.50
S -0.08 -0.20 2.79
C 0.05 -0.80 1.30
C -0.27 -0.77 0.08
C 0.05 -1.20 -1.29
C 1.24 -0.41 -1.85
S 1.76 -0.93 -3.50
C 2.61 -2.46 -3.06
H -0.58 1.46 -0.46
H -2.15 0.56 -0.78
H -2.87 0.97 1.53
H -0.06 2.15 1.82
H -1.73 3.33 3.39
H -2.35 1.73 3.85
H -0.69 2.20 4.26
H -0.80 -1.09 -1.96
H 0.30 -2.26 -1.26
H 0.98 0.65 -1.95
H 2.09 -0.47 -1.17
H 3.06 -2.84 -3.97
H 1.93 -3.21 -2.67
H 3.40 -2.26 -2.33

Product (Å), -12.9 kcal/mol from the start
C -0.99 0.82 -0.02
C -1.60 1.29 1.26
C -1.24 2.40 1.90
C -1.83 2.87 3.19
S 0.29 -1.69 2.66
C -0.02 -1.04 1.27
C -0.29 -0.51 0.10
C 0.14 -1.23 -1.16
C 1.29 -0.51 -1.87
S 1.80 -1.29 -3.41
C 2.51 -2.81 -2.77
H -0.29 1.57 -0.40
H -1.77 0.70 -0.79
H -2.38 0.66 1.68
H -0.45 3.01 1.47
H -2.26 3.86 3.09
H -2.60 2.19 3.53
H -1.06 2.93 3.96
H -0.71 -1.29 -1.84
H 0.44 -2.25 -0.92
H 1.00 0.50 -2.14
H 2.15 -0.44 -1.20
H 2.98 -3.32 -3.61
H 1.75 -3.47 -2.35
H 3.26 -2.59 -2.02

Bond lengths, start to saddle to product (Å; atoms in order): C3–S5 1.84, 2.22, 4.43; C1–C7 3.86, 2.06, 1.52